Lowest calculated barriers found (gas phase, no zero-point energy; relative to separate molecules; products apart, ions in contact)

reactant: C[C@@H]1C=CC[C@]1(C)Cl
product: CC1=CC=CC1C.Cl
barrier: 47 ± 1 kcal/mol
reaction energy: +14 ± 1 kcal/mol

reactant: C[C@@H]1C=CC[C@]1(C)Cl
product: C=C1CC=CC1C.Cl
barrier: 49 ± 1 kcal/mol
reaction energy: +20 ± 1 kcal/mol

reactant: C[C@@H]1C=CC[C@]1(C)Cl
product: C.CC1(Cl)C=CC=C1
barrier: 81 ± 1 kcal/mol
reaction energy: +20 ± 1 kcal/mol

reactant: C[C@@H]1C=CC[C@]1(C)Cl
product: C[C@]1(Cl)CC[C@H]2C[C@H]21
barrier: 84 ± 1 kcal/mol
reaction energy: +5 ± 1 kcal/mol

* * *

reactant: CCN1N=C[SiH]1C
product: CC/N=N/C=[SiH]/C
barrier: 36 ± 1 kcal/mol
reaction energy: +30 ± 1 kcal/mol

reactant: CCN1N=C[SiH]1C
product: C#N.CC/N=[SiH]\C
barrier: 40 ± 2 kcal/mol
reaction energy: +10 ± 1 kcal/mol

reactant: CCN1N=C[SiH]1C
product: C=C.C[SiH]1CN=N1
barrier: 63 ± 1 kcal/mol
reaction energy: +33 ± 1 kcal/mol

reactant: CCN1N=C[SiH]1C
product: [C-]#[N+]N(CC)[SiH2]C
barrier: 65 ± 1 kcal/mol
reaction energy: +10 ± 1 kcal/mol

reactant: CCN1N=C[SiH]1C
product: C=NN(CC)[SiH]=C
barrier: 66 ± 1 kcal/mol
reaction energy: +24 ± 1 kcal/mol

* * *

reactant: CC([O-])(O)Cc1ccc(C(F)(F)F)cc1
product: CC(=O)O.[CH2-]c1ccc(C(F)(F)F)cc1
barrier: 12 ± 1 kcal/mol
reaction energy: +4 ± 1 kcal/mol

reactant: CC([O-])(O)Cc1ccc(C(F)(F)F)cc1
product: CC(O)(O)Cc1[c-]cc(C(F)(F)F)cc1
barrier: 18 ± 1 kcal/mol
reaction energy: +17 ± 1 kcal/mol

reactant: CC([O-])(O)Cc1ccc(C(F)(F)F)cc1
product: CC(O)(O)[CH-]c1ccc(C(F)(F)F)cc1
barrier: 37 ± 1 kcal/mol
reaction energy: +8 ± 1 kcal/mol

reactant: CC([O-])(O)Cc1ccc(C(F)(F)F)cc1
product: [CH2-]C(O)(O)Cc1ccc(C(F)(F)F)cc1
barrier: 49 ± 1 kcal/mol
reaction energy: +33 ± 1 kcal/mol

reactant: CC([O-])(O)Cc1ccc(C(F)(F)F)cc1
product: CO[C-](O)Cc1ccc(C(F)(F)F)cc1
barrier: 78 ± 1 kcal/mol
reaction energy: +57 ± 1 kcal/mol

* * *

reactant: CB1CCCC1=O
product: C=CCC(=O)BC
barrier: 35 ± 1 kcal/mol
reaction energy: +24 ± 1 kcal/mol

reactant: CB1CCCC1=O
product: CBC1CCC1=O
barrier: 41 ± 1 kcal/mol
reaction energy: +17 ± 1 kcal/mol

reactant: CB1CCCC1=O
product: CB1OC12CCC2
barrier: 56 ± 1 kcal/mol
reaction energy: +6 ± 1 kcal/mol

reactant: CB1CCCC1=O
product: C=CCB(C)C=O
barrier: 66 ± 1 kcal/mol
reaction energy: +20 ± 1 kcal/mol

reactant: CB1CCCC1=O
product: CB1CCC=C1O
barrier: 68 ± 1 kcal/mol
reaction energy: -4 ± 1 kcal/mol

* * *

reactant: CCO[C@@](C)(N)[C@H](C)Br
product: Br.C=CC(C)(N)OCC
barrier: 52 ± 1 kcal/mol
reaction energy: +22 ± 1 kcal/mol

reactant: CCO[C@@](C)(N)[C@H](C)Br
product: C=C(N)C(C)Br.CCO
barrier: 62 ± 1 kcal/mol
reaction energy: +16 ± 1 kcal/mol

reactant: CCO[C@@](C)(N)[C@H](C)Br
product: CCOC(C)([NH3+])[C-](C)Br
barrier: 70 ± 1 kcal/mol
reaction energy: +66 ± 1 kcal/mol

reactant: CCO[C@@](C)(N)[C@H](C)Br
product: CC(=O)C(C)Br.CCN
barrier: 71 ± 1 kcal/mol
reaction energy: +8 ± 1 kcal/mol

reactant: CCO[C@@](C)(N)[C@H](C)Br
product: C=C(OCC)C(C)Br.N
barrier: 71 ± 1 kcal/mol
reaction energy: +16 ± 1 kcal/mol

* * *

reactant: C/C=C/CPC.C=C(N)OC
product: COC(=N)CC(C)CCPC
barrier: 39 ± 1 kcal/mol
reaction energy: -33 ± 1 kcal/mol

reactant: C/C=C/CPC.C=C(N)OC
product: C=C[C@@H](CPC)[C@@](C)(N)OC
barrier: 43 ± 1 kcal/mol
reaction energy: -15 ± 1 kcal/mol

reactant: C/C=C/CPC.C=C(N)OC
product: C=C(NC(C)CCPC)OC
barrier: 65 ± 1 kcal/mol
reaction energy: -17 ± 1 kcal/mol